Loss of hydrogen fluoride, calculated barrier and reaction energy (electronic energies, gas phase; products apart; closed-shell steps only; from a machine-learned potential, ±0.6 kcal/mol)

(barrier, reaction energy; kcal/mol)
CS/C(C)=N/C1(F)CC1 | CS/C(C)=N/C1=CC1.F | 60.6 | 37.0
CCCCCNCF | C=NCCCCC.F | 44.6 | 14.4
CCC(=C(C)C)C(N)F | CCC(C=N)=C(C)C.F | 35.4 | 10.2
N=C=C1/C(=C/Cl)CC1/C=N/F | F.N#CC1C/C(=C\Cl)C1=C=N | 47.7 | -43.4
C[C@H](F)C1=NC[C@@H]1N | C=CC1=NCC1N.F | 61.4 | 10.9
F[C@H](Cl)[C@H]1N=C(Cl)CO1 | Cl/C=C1\N=C(Cl)CO1.F | 73.8 | 11.1
C=CCC(F)CN | C=CC/C=C/N.F | 63.8 | 10.9
O=NC1(F)COC(O)=C(O)C1 | F.O=NC1=CC(O)=C(O)OC1 | 67.0 | 4.9
CC1(C)OC(=S)OCC1F | CC1(C)C=COC(=S)O1.F | 65.2 | 10.3
C[C@H](F)[C@H](N)F | C/C(F)=C\N.F | 54.6 | 20.6